Computed reactant, transition state and product (gas phase, electronic energies; from a machine-learned potential, ±0.5 kcal/mol)

COC(C=S)CN → C=O.NC/C=C/S (loss of formaldehyde)

Reactant (Å):
C -1.08 1.55 -1.28
O -0.42 0.31 -1.10
C -0.13 0.05 0.26
C -1.39 -0.35 0.99
S -1.71 -0.00 2.53
C 0.89 -1.08 0.31
N 2.18 -0.62 -0.18
H -2.04 1.58 -0.74
H -0.46 2.38 -0.92
H -1.26 1.67 -2.34
H 0.29 0.94 0.74
H -2.08 -0.93 0.39
H 0.53 -1.88 -0.35
H 0.91 -1.47 1.33
H 2.78 -1.40 -0.39
H 2.65 -0.07 0.53

Transition state (Å), 42.2 kcal/mol above it:
C -1.42 1.58 -1.06
O -0.60 0.59 -1.13
C 0.15 -0.07 0.54
C -1.07 -0.36 1.13
S -2.03 0.92 1.62
C 1.04 -1.13 -0.04
N 2.41 -0.66 -0.12
H -2.00 1.53 0.14
H -1.00 2.59 -0.99
H -2.35 1.48 -1.63
H 0.62 0.87 0.78
H -1.51 -1.34 0.99
H 0.69 -1.34 -1.05
H 0.91 -2.05 0.55
H 2.96 -1.26 -0.72
H 2.85 -0.68 0.79

Product (Å), at 5.3 kcal/mol:
C -1.55 0.54 -2.01
O -0.84 -0.11 -2.75
C 0.19 0.32 0.58
C -1.00 -0.04 1.05
S -2.23 1.01 1.73
C 1.16 -0.65 -0.02
N 2.46 -0.51 0.62
H -1.54 2.15 1.61
H -1.32 1.58 -1.77
H -2.45 0.12 -1.55
H 0.51 1.35 0.61
H -1.32 -1.08 1.03
H 1.28 -0.42 -1.08
H 0.74 -1.66 0.03
H 3.16 -1.06 0.13
H 2.42 -0.85 1.57

Changing bonds at start, saddle and product (Å; atoms numbered as listed): C1–H8 1.09, 1.33, 3.97; O2–C3 1.41, 1.94, 3.51; S5–H8 3.65, 1.60, 1.34